Calculated relative energies of isomers, kJ/mol (electronic energies, gas phase; best shapes found; machine-learned potential, ±3 kJ/mol)

isomer,energy
CC1=C(C(=O)F)OC1N,0
CC(=C=C(O)F)C(N)=O,1
CC(=C=[NH2+])/C(O)=C(/[O-])F,70
CC1=C(N)O/C1=C(\O)F,115

isomer,energy
C=CC(=C)C(Br)=C(C)C,0
C=C(C)/C(Br)=C1/CC1C,66
CC(C)=C(Br)C1=C(C)C1,106
C=C1C/C1=C(\Br)C(C)C,113
CC1=CC/1=C(\Br)C(C)C,138

isomer,energy
CC1O[SiH2]OCC1(C)C,0
CC(=O)C(C)(C)CO[SiH3],161
C=C(O)C(C)(C)CO[SiH3],205

isomer,energy
C=NC(C)(N)OCF,0
CN1CC1(N)OCF,74
[CH2-]/[N+](C)=C(\N)OCF,184